Calculated reactions and barriers (electronic energies, gas phase; products apart)

reactant: C1CN=[C:1]2[CH2:2][CH:3]2C1
product: C(C[N+]#[C-:1])C[CH:3]=[CH2:2]
bonds: broken C1–C2, C1–C3
barrier: 29 ± 1 kcal/mol
reaction energy: -13 ± 1 kcal/mol

reactant: C1C[CH:3]2C(=N[CH2:1]1)[CH2:2]2
product: C1C[CH2:3]C(=[CH2:2])N=[CH:1]1
bonds: broken C1–H4, C2–C3; formed C3–H4
barrier: 41 ± 2 kcal/mol
reaction energy: -35 ± 1 kcal/mol

reactant: C1C2=N[CH2:2][CH2:1][CH2:4][CH:3]12
product: C1C(N=[CH2:2])=[CH:3]1.[CH2:1]=[CH2:4]
bonds: broken C1–C2, C3–C4
barrier: 68 ± 1 kcal/mol
reaction energy: 49 ± 1 kcal/mol

reactant: C1CN=[C:1]2[CH2:2][CH:3]2C1
product: C1CN=[CH:1][CH:2]=[CH:3]C1
bonds: broken C1–C3, C2–H4; formed C1–H4
barrier: 75 ± 1 kcal/mol
reaction energy: -29 ± 1 kcal/mol